Calculated reaction energies (gas phase, no zero-point energy; products apart, ions in contact; closed-shell steps only; machine-learned potential)

# C/N=N/CCC(C)=O

| product | reaction energy (kcal/mol) | kind |
|---|---|---|
| C=C1CCN(NC)O1 | 37.1 ± 0.6 |  |
| C=C1CCNN(C)O1 | 38.3 ± 0.6 |  |
| CN/N=C/CC(C)=O | -0.2 ± 0.6 | [1,3] hydrogen shift |
| C=C(O)CC/N=N/C | 11.5 ± 0.6 | [1,3] hydrogen shift |
| C/N=N/C/C=C(/C)O | 6.7 ± 0.6 | [1,3] hydrogen shift |


# C=CC(=N)/C(Br)=C\CC

| product | reaction energy (kcal/mol) | kind |
|---|---|---|
| C=C/C(N)=C(Br)/C=C/C | -3.7 ± 0.6 | [1,5] hydrogen shift |
| C/C=C\C1(Br)CCC1=N | 2.2 ± 0.6 |  |
| C=CC1=NC1(Br)CCC | 15.4 ± 0.6 |  |
| C#C.CCCC(Br)=C=N | 50.5 ± 0.6 | loss of acetylene |


# CC(=O)NCC(N)(C#N)CO

| product | reaction energy (kcal/mol) | kind |
|---|---|---|
| C=O.CC(=O)NCC(N)=C=N | 53.7 ± 0.8 | loss of formaldehyde |
| C=NC(C)=O.N=C=C(N)CO | 68.8 ± 0.8 |  |
| C.N#CC(N)(CO)CN=C=O | 24.1 ± 0.8 | loss of methane |
| C.N#CC1(CO)CNC(=O)N1 | 5.9 ± 0.8 | loss of methane |
| C=O.CC(=O)NCC(N)C#N | 26.4 ± 0.8 | loss of formaldehyde |


# CN(S)OC(N)C#CO

| product | reaction energy (kcal/mol) | kind |
|---|---|---|
| CN=S.NC(O)C#CO | -3.2 ± 2.1 |  |
| CN(O)S.NC=C=C=O | -10.2 ± 0.6 |  |
| CN(S)OC(N)C=C=O | -31.3 ± 0.6 |  |


# C[C@@]1(F)C[C@H](F)C1=C=O

| product | reaction energy (kcal/mol) | kind |
|---|---|---|
| CC1=C(C(=O)F)C(F)C1 | -17.0 ± 0.6 | [1,3] shift of a group |
| C=C1CC(F)C1=C=O.F | 16.5 ± 0.6 | loss of hydrogen fluoride |
| CC1=CC(F)C1=C=O.F | 19.8 ± 0.6 | loss of hydrogen fluoride |
| CC1(F)C=CC1=C=O.F | 20.7 ± 0.6 | loss of hydrogen fluoride |
| C=C(F)CC(F)C#CO | 30.2 ± 0.6 |  |
| C=C(C)F.O=C=C=CF | 32.5 ± 0.6 | retro-[2+2] cycloaddition |
| O=C[C@]12C[C@@]1(F)C[C@@H]2F | 12.1 ± 0.6 |  |


# CC(N)(C#N)[Si](C)(C)C

| product | reaction energy (kcal/mol) | kind |
|---|---|---|
| CC(N)=C=N[Si](C)(C)C | 10.9 ± 0.6 | [1,3] shift of a group |
| C=C(C#N)[Si](C)(C)C.N | 12.5 ± 0.6 | loss of ammonia |
| C=[Si](C)C.CC(N)=C=N | 81.3 ± 0.6 |  |
| CC1=NC1(N)[Si](C)(C)C | 33.3 ± 0.6 |  |


# O=C1N[C@@H]2OCN[C@H]12

| product | reaction energy (kcal/mol) | kind |
|---|---|---|
| C1=COCN1.N=C=O | 16.4 ± 0.6 | retro-[2+2] cycloaddition |
| C=[NH+]/C=C(/[O-])NC=O | 6.2 ± 0.6 |  |
| N=COCNC=C=O | 26.3 ± 0.6 |  |
| O=C1N=CC1NCO | 26.4 ± 0.6 |  |
| OC1=N[C@@H]2OCN[C@H]12 | 16.7 ± 0.6 | [1,3] hydrogen shift |
| O=CNC1C=NCO1 | -1.8 ± 0.6 |  |
| C=NC(C=O)C(N)=O | -3.2 ± 0.6 |  |
| O=C1C=NCOCN1 | 1.6 ± 0.6 |  |
| O=C=NC1CNCO1 | -4.7 ± 0.6 |  |


# CON1CC(Cl)C1=O

| product | reaction energy (kcal/mol) | kind |
|---|---|---|
| C=CCl.CON=C=O | 22.4 ± 0.6 | retro-[2+2] cycloaddition |
| C=O.OC1=NCC1Cl | -9.4 ± 0.6 | loss of formaldehyde |
| C=NOC.O=C=CCl | 31.5 ± 0.6 | retro-[2+2] cycloaddition |
| CON1CC1C(=O)Cl | 8.7 ± 0.6 |  |
| CO.O=C1N=CC1Cl | -6.4 ± 0.6 | loss of methanol |
| CON1C=CC1=O.Cl | 26.1 ± 0.6 | loss of hydrogen chloride |


# CC1(C)CCC(=[OH+])O1

| product | reaction energy (kcal/mol) | kind |
|---|---|---|
| CC1CCC(=[OH+])OC1 | 5.7 ± 0.3 |  |
| C.CC1=[O+]C(O)=CC1 | 41.5 ± 0.4 | loss of methane |
| C=CC(C)(C)OC=[OH+] | 32.6 ± 0.3 |  |


# NCC1=CC(CO)COC1

| product | reaction energy (kcal/mol) | kind |
|---|---|---|
| C=O.NCC1C=CCOC1 | 21.7 ± 0.7 | loss of formaldehyde |
| C=C1C=C(CN)COC1.O | 7.8 ± 0.7 | loss of water |
| C=C(CN)CC(C=O)CO | 3.2 ± 0.7 |  |
| NC[C@@]12COC[C@@H](CO1)C2 | -9.7 ± 0.7 |  |
| C=O.NCC1=CCCOC1 | 20.1 ± 0.7 | loss of formaldehyde |


# C=CC(N)(C#N)CCc1ccccc1

| product | reaction energy (kcal/mol) | kind |
|---|---|---|
| C[C@@H]1N[C@]1(C#N)CCc1ccccc1 | 7.2 ± 1.0 |  |
| C=C.N#CC(=N)CCc1ccccc1 | 21.7 ± 1.0 | loss of ethylene |


# CO[C@@H](O)[C@H](C)N

| product | reaction energy (kcal/mol) | kind |
|---|---|---|
| CC(N)C=O.CO | 18.1 ± 0.5 | loss of methanol |
| C.COC(O)C=N | 22.7 ± 0.5 | loss of methane |